Loss of isocyanic acid, calculated (electronic energies, gas phase; products apart; closed-shell steps only; machine-learned potential, ±0.7 kcal/mol)

(barrier, reaction energy; kcal/mol)
NC(=O)c1ncccn1>>N=C=O.[c-]1nccc[nH+]1  62.6  66.4
NC(=O)C1CC(O[SiH3])=C1O>>N=C=O.OC1=CCC1O[SiH3]  59.0  22.0
CC(P)(CF)C(N)=O>>CC(P)CF.N=C=O  86.1  16.5
NC(=O)C1CC(O[SiH3])=C1O>>N=C=O.OC1=C(O[SiH3])CC1  88.5  19.4
C=C(C)c1ccnc(C(N)=O)n1>>C=C(C)c1ccncn1.N=C=O  101.8  17.7
NC(=O)c1ccnc(-c2cccs2)n1>>N=C=O.c1cnc(-c2cccs2)nc1  103.3  21.8
NC(=O)c1ccnc(N)n1>>N=C=O.Nc1ncccn1  102.5  21.3